Easiest reactions found, calculated (electronic energies, gas phase; relative to separate molecules; products apart, ions in contact; closed-shell steps only)

Start: CSC(N)C=N.OC#C[SiH3]

| product | barrier (kcal/mol) | reaction energy (kcal/mol) | kind |
|---|---|---|---|
| CS[C@H](N)[C@@H](N)C([SiH3])=C=O | 0.1 ± 0.7 | -50.0 ± 0.7 | addition |

Start: C=C(CC)C(Cl)(CCC)ON

| product | barrier (kcal/mol) | reaction energy (kcal/mol) | kind |
|---|---|---|---|
| C=C(CC)/C(=C\CC)ON.Cl | 32.5 ± 0.8 | 17.9 ± 0.8 | loss of hydrogen chloride |
| C=CC.CC/C(C)=C(\Cl)ON | 61.6 ± 0.8 | 25.0 ± 0.8 | loss of propene |

Start: C/N=c1\ncos1.NSC(F)=C=S

| product | barrier (kcal/mol) | reaction energy (kcal/mol) | kind |
|---|---|---|---|
| C=Nc1nco[s+]1.NS/C(F)=C/[S-] | 34.2 ± 2.2 | 18.1 ± 2.2 | hydrogen transfer between molecules |
| C=N[C@]1(C(=S)[C@@H](F)SN)N=COS1 | 38.6 ± 0.9 | -21.5 ± 0.9 | addition |

Start: CCC(PO)C(C)=O

| product | barrier (kcal/mol) | reaction energy (kcal/mol) | kind |
|---|---|---|---|
| CC[C@H]1P(O)[C@@]1(C)O | 55.2 ± 0.6 | 14.9 ± 0.6 |  |
| CC/C=P/O.CC=O | 68.7 ± 0.6 | 29.1 ± 0.6 | loss of acetaldehyde |
| C=C(O)C(CC)PO | 74.8 ± 0.6 | 14.7 ± 0.6 | [1,3] hydrogen shift |
| CCCC(C)=O.O=P | 77.0 ± 0.6 | 30.4 ± 0.6 |  |
| CC/C=[PH+]/[O-].CC=O | 78.6 ± 0.6 | 39.1 ± 0.6 | loss of acetaldehyde |